Computed barriers for different R in [R]C1=CC1 with hydrogen fluoride (addition) (electronic energies, gas phase; relative to separate molecules; lowest routes found)

R = 4-methylphenyl: Cc1ccc(C2=CC2)cc1.F → Cc1ccc(C2(F)CC2)cc1

barrier, reaction energy (kcal/mol)
R = benzyl, 38.4 ± 0.8, -37.7 ± 0.8
R = methyl, 39.0 ± 0.3, -37.0 ± 0.3
R = fluoro, 39.1 ± 0.3, -46.0 ± 0.4
R = oxiranyl, 41.1 ± 0.5, -37.2 ± 0.5
R = tert-butyl, 37.0 ± 0.6, -36.1 ± 0.6
R = hydroxy, 31.8 ± 0.3, -41.5 ± 0.3
R = fluoromethyl, 41.0 ± 0.4, -37.9 ± 0.4
R = cyclobutyl, 36.8 ± 0.6, -37.4 ± 0.6
R = difluoromethyl, 43.4 ± 0.5, -39.1 ± 0.5
R = bromo, 44.0 ± 0.3, -36.5 ± 0.3
R = 4-fluorophenyl, 40.2 ± 0.8, -32.1 ± 0.8
R = aminomethyl, 37.1 ± 0.4, -37.9 ± 0.4
R = allyl, 38.5 ± 0.5, -37.3 ± 0.5
R = 4-methoxyphenyl, 38.4 ± 0.8, -31.9 ± 0.8
R = mercapto, 37.4 ± 0.3, -34.3 ± 0.3
R = cyanomethyl, 42.0 ± 0.5, -38.1 ± 0.5
R = 4-methylphenyl, 39.7 ± 0.8, -32.0 ± 0.8